Calculated reactions, lowest barriers found (gas phase, no zero-point energy; reactants and products apart; from a machine-learned potential, ±0.6 kcal/mol)

Reactant: CC#CCOCOC.[SiH4]
Product: C/C=C(\[SiH3])COCOC
Barrier: 49.9 kcal/mol
Reaction energy: -38.4 kcal/mol

Reactant: CC#CCOCOC.[SiH4]
Product: COCOC/C=C(\C)[SiH3]
Barrier: 57.3 kcal/mol
Reaction energy: -36.9 kcal/mol

Reactant: CC#CCOCOC.[SiH4]
Product: COCOC/C=C(/C)[SiH3]
Barrier: 59.0 kcal/mol
Reaction energy: -39.6 kcal/mol

Reactant: CC#CCOCOC.[SiH4]
Product: C.CC#CCOCO[SiH3]
Barrier: 83.8 kcal/mol
Reaction energy: -42.3 kcal/mol

Reactant: COCOCBr.[SiH4]
Product: COCOC.[SiH3]Br
Barrier: 48.9 kcal/mol
Reaction energy: -32.3 kcal/mol

Reactant: COCOCBr.[SiH4]
Product: C.[SiH3]OCOCBr
Barrier: 69.5 kcal/mol
Reaction energy: -42.1 kcal/mol

Reactant: COCOCBr.[SiH4]
Product: COCBr.CO[SiH3]
Barrier: 70.7 kcal/mol
Reaction energy: -31.4 kcal/mol

Reactant: COCOCBr.[SiH4]
Product: CBr.COCO[SiH3]
Barrier: 74.5 kcal/mol
Reaction energy: -37.6 kcal/mol

Reactant: COCOCBr.[SiH4]
Product: COCOC([SiH3])Br.[H][H]
Barrier: 80.5 kcal/mol
Reaction energy: 8.1 kcal/mol

Reactant: COCOCCl.[SiH4]
Product: COCOC.[SiH3]Cl
Barrier: 52.5 kcal/mol
Reaction energy: -32.7 kcal/mol

Reactant: COCOCCl.[SiH4]
Product: C.[SiH3]OCOCCl
Barrier: 69.9 kcal/mol
Reaction energy: -40.3 kcal/mol

Reactant: COCOCCl.[SiH4]
Product: COC([SiH3])OCCl.[H][H]
Barrier: 84.2 kcal/mol
Reaction energy: 12.8 kcal/mol

Reactant: COCOCS(C)(=O)=O.[SiH4]
Product: COCOC[SH](C)(=O)O[SiH3]
Barrier: 43.5 kcal/mol
Reaction energy: 29.9 kcal/mol

Reactant: COCOCS(C)(=O)=O.[SiH4]
Product: C.CS(=O)(=O)COCO[SiH3]
Barrier: 72.2 kcal/mol
Reaction energy: -39.6 kcal/mol

Reactant: COCOCS(C)(=O)=O.[SiH4]
Product: COCS(C)(=O)=O.CO[SiH3]
Barrier: 73.5 kcal/mol
Reaction energy: -28.8 kcal/mol

Reactant: COCOCS(C)(=O)=O.[SiH4]
Product: COCOC([SiH3])S(C)(=O)=O.[H][H]
Barrier: 81.8 kcal/mol
Reaction energy: 9.6 kcal/mol